Calculated barriers (gas phase, electronic energies; relative to separate molecules; closed-shell steps only; machine-learned potential)

product, barrier (kJ/mol)

Reactions of C=CC(=C)Br.CC(=O)SO
C=C(Br)C(C)S(=O)C(C)=O	101 ± 3
C=CC(C)(Br)S(=O)C(C)=O	110 ± 3
CC1(SO)CC(Br)=CCO1	143 ± 3
CC1(SO)CC=C(Br)CO1	154 ± 3
C=CC(C)(Br)OC(=C)SO	189 ± 3
C/C=C(/Br)CCC(=O)SO	219 ± 9
Reactions of C=CNCCC(N)=O
C/C=[NH+]\C/C=C(/N)[O-]	199 ± 2
C=CNCCC(=N)O	203 ± 2
NC1(O)CC=NCC1	217 ± 2
C=CC(N)=O.CC=N	232 ± 2
C/C=N/CCC(N)=O	274 ± 2
NC1=CCNCCO1	294 ± 2
C=CNCC=C=O.N	331 ± 2
C=CNCC.N=C=O	365 ± 2
Reactions of NOC[C@@H]1O[C@H](Cl)C1=O
NOCC=C=O.O=CCl	220 ± 9
NO/C=C\C(O)(Cl)C=O	247 ± 3
Reactions of CCNC(F)=S.CONP(C)O
CCNC(F)(S)N(OC)P(C)O	145 ± 4
Reactions of C=CSC(F)CC
C/C=C/F.CC=S	209 ± 2
C/C=C\F.CC=S	217 ± 2
C=CS/C=C/C.F	235 ± 2
C=CSCC(C)F	407 ± 2
C[C@H]1[C@H](C)S[C@@H]1F	407 ± 2
Reactions of C=NN(C)SN
C#N.C/N=[SH]\N	191 ± 2
CN1N(C)S1=N	212 ± 2
C/[N+]([S-])=N/CN	237 ± 9
Reactions of CC(O)(O)[SiH3].O=C=C1CC1
CC(O)([SiH3])OC(=O)C1CC1	124 ± 3
CCC(=C=O)[SiH2]C(C)(O)O	245 ± 9
Reactions of COC(=S)ON.OC1SCN1O
CO[C@@](S)(ON)O[C@H]1SCN1O	163 ± 4
COC(=S)OC1SCN1O.NO	242 ± 4
Reactions of C[BH-](C)N(C)C#[O+]
CBN(C)C(C)=O	74 ± 2
CB(C)N(C)C=O	173 ± 2
C.CB(C)N=C=O	259 ± 2
C[BH-]1CC(=O)[NH+]1C	291 ± 2
Reactions of C[C@@H]1O[C@@H](O)SCC1=O
CC(OC=O)C(=O)CS	158 ± 3
CC(O)C(=O)CSC=O	184 ± 3
C=C(O)C(C)OC(O)=S	277 ± 3
Reactions of C=C1N=C(F)N(C)C1=S
C/N=C(F)/N=C1/CC1=S	331 ± 3
C=[N+]1C(F)=NC(C)=C1[S-]	390 ± 3
C=N/C(F)=N\C(C)=C=S	392 ± 3
C=N/C(F)=N\C(=C)C=S	407 ± 3
Reactions of CCC(CN)OC#CBr
C/C=C/CN.O=C=CBr	132 ± 3
CC/C=C/N.O=C=CBr	141 ± 3
C/C=C/CN.OC#CBr	236 ± 3
CC/C=C/N.OC#CBr	243 ± 3